Computed reactions, easiest found (gas phase, electronic energies; products apart; closed-shell steps only; machine-learned potential)

reaction, barrier, reaction energy (kcal/mol)
C[C@@H]1[C@H](CC(=O)F)C[C@H]1O -> C[C@H]1[C@H](O)C[C@H]1C=C=O.F | 62.9 ± 0.7 | +32.0 ± 0.7
C[C@@H]1[C@H](CC(=O)F)C[C@H]1O -> C/C=C/O.C=CCC(=O)F | 67.7 ± 2.1 | +21.8 ± 0.7
C[C@@H]1[C@H](CC(=O)F)C[C@H]1O -> C/C=C\CC(=O)F.C=CO | 70.3 ± 2.1 | +21.1 ± 0.7
C[C@@H]1[C@H](CC(=O)F)C[C@H]1O -> C=C(O)F.C[C@@H]1C=C[C@H]1O | 75.1 ± 0.7 | +53.0 ± 0.7
C[C@@H]1[C@H](CC(=O)F)C[C@H]1O -> CCC(CC=O)CC(=O)F | 78.6 ± 0.7 | -10.9 ± 0.7
C[C@@H]1[C@H](CC(=O)F)C[C@H]1O -> C[C@@H](C=O)[C@@H](C)CC(=O)F | 78.9 ± 0.7 | -11.9 ± 0.7
C=C(OC)OC(=O)C#N -> COC(=O)CC(=O)C#N | 39.6 ± 0.6 | -22.4 ± 0.6
C=C(OC)OC(=O)C#N -> COC(=O)CN=C=C=O | 44.3 ± 0.6 | +24.5 ± 0.6
C=C(OC)OC(=O)C#N -> C#COC.N#CC(=O)O | 51.5 ± 0.6 | +39.9 ± 0.6
C=C(OC)OC(=O)C#N -> C#COC(=O)C#N.CO | 87.3 ± 0.6 | +51.2 ± 0.6
CCS[C@@H](C)N1O[C@H]1C -> C/C=N/C(C)OSCC | 43.9 ± 2.1 | -27.6 ± 0.6
CCS[C@@H](C)N1O[C@H]1C -> CCS/C(C)=N\C(C)O | 48.3 ± 0.6 | -46.7 ± 0.6
CCS[C@@H](C)N1O[C@H]1C -> C=CN(O)C(C)SCC | 69.0 ± 0.6 | -1.0 ± 0.6
N=CCN(CS)CCC[SiH3] -> N=CC[NH+](C[S-])CCC[SiH3] | 32.5 ± 0.7 | +15.7 ± 0.7
N=CCN(CS)CCC[SiH3] -> C=CN.[SiH3]CCC/N=C/S | 51.2 ± 0.7 | +11.3 ± 0.7
N=CCN(CS)CCC[SiH3] -> C=CC[SiH3].N=CCNCS | 75.3 ± 0.7 | +20.5 ± 0.7
N=CCN(CS)CCC[SiH3] -> CC=N.SCN1CCC[SiH2]1 | 87.3 ± 0.7 | -18.9 ± 0.7